Calculated reactions (gas phase, electronic energies; relative to separate molecules; closed-shell steps only; from a machine-learned potential)

Reactions of C/C=C(\Cl)SC

| product | barrier (kJ/mol) |
|---|---|
| CS[C]C(C)Cl | 236 ± 2 |
| C/[C-]=C(\Cl)[SH+]C | 336 ± 2 |
| CC=C=S.CCl | 339 ± 9 |


Reactions of C#CC(P)CC.C=C1C2=NC12Br

| product | barrier (kJ/mol) |
|---|---|
| CC[C@H](P)C1=CCC2=C3N1[C@]23Br | 124 ± 4 |
| CC[C@H](P)C1=CN2C3=C(C1)[C@@]32Br | 145 ± 4 |
| CC[C@H](P)C1=CN2C3=C(C1)[C@]32Br | 145 ± 4 |


Reactions of O[C@]1(OP)C2=C(S)[C@H]1CO2

| product | barrier (kJ/mol) |
|---|---|
| O/C(OP)=C1/OCC=C1S | 30 ± 9 |
| O=C1[C@@]2(S)C[C@H]2[C@@]1(O)OP | 67 ± 9 |
| O[C@]1(OP)C2=C([S-])[C@H]1C[OH+]2 | 111 ± 9 |


Reactions of CCC(COC)/C(O)=C(\N)S

| product | barrier (kJ/mol) |
|---|---|
| CCC(COC)/C(O)=C(\[NH3+])[S-] | 147 ± 3 |
| CCC(COC)C(=O)C(N)=S.[H][H] | 253 ± 3 |
| CC[C@H](CO)[C@](C)(O)C(=N)S | 329 ± 3 |
| CCC(=C=C(N)S)COC.O | 367 ± 3 |